[1,3] shift of a group, calculated (electronic energies, gas phase; closed-shell steps only; machine-learned potential)

reaction energy in kcal/mol
C=C1SC(Br)C=C1N | C=C1SC=CC1(N)Br | 5.6 ± 0.6
N#C[CH-]Cl | C#C[N-]Cl | 42.9 ± 0.3
C[C@H]1COC(Br)=C[C@H]1Cl | C[C@@H]1C=C[C@@](Cl)(Br)OC1 | 3.1 ± 0.6
C#CC(N)(Cl)C(C)C | CC(C)C(N)=C=CCl | -1.8 ± 0.6
C=C(C)C(C)(F)F | C/C(F)=C(/C)CF | 9.5 ± 0.5
C=C1C(O)CON1C | CN1OCC=C1CO | 2.7 ± 0.6